Calculated reactions (electronic energies, gas phase; relative to separate molecules; closed-shell steps only)

CC[C:1](CC)=[S:2].NC/N=C/C[SH:3]>>CC[CH:1](CC)[S:2][S:3]C/C=N/CN
broken S3–H4; formed C1–H4, S2–S3
activation energy 49.7 ± 2.2 kcal/mol

CCO[C@H:1](N)[C@:2](C)(OC)[Cl:3]>>CCO/[C:1](N)=[C:2](/C)OC.[ClH:3]
broken C1–H4, C2–Cl3; formed Cl3–H4
activation energy 37.0 ± 0.7 kcal/mol

CC[O:1][C@@H:2]([C@@](C)(Cl)OC)[NH2:3]>>CC[OH:1].COC(C)(Cl)[CH:2]=[NH:3]
broken O1–C2, N3–H4; formed O1–H4
activation energy 61.8 ± 0.7 kcal/mol

CCO[C@H](N)[C@@:1](C)([Cl:2])[O:3][CH3:4]>>CCOC(N)[C:1](C)=[O:3].[Cl:2][CH3:4]
broken C1–Cl2, O3–C4; formed Cl2–C4
activation energy 69.1 ± 0.7 kcal/mol

CO[C@](C)(Cl)[C@@H](N)[O:3][CH2:2][CH3:1]>>CO[C@](C)(Cl)[C@@H](N)[OH:3].[CH2:1]=[CH2:2]
broken C1–H4, C2–O3; formed O3–H4
activation energy 73.5 ± 0.7 kcal/mol

CO[C@](C)(Cl)[C@H:3]([O:2][CH2:1]C)[NH2:4]>>COC(C)(Cl)[CH:3]=[O:2].C[CH2:1][NH2:4]
broken C1–O2, C3–N4; formed C1–N4
activation energy 74.1 ± 0.7 kcal/mol

O=C1OC([O-])=C(C(F)F)C1[CH2:1]C=[O:2]>>O=C1OC([O-])=C(C(F)F)C1/[CH:1]=C/[OH:2]
broken C1–H3; formed O2–H3
activation energy 70.6 ± 0.9 kcal/mol

O=C1OC([O-])=C(C(F)F)C1C[CH:1]=[O:2]>>O=C1OC([O-])=C(C(F)F)C1C[C:1][OH:2]
broken C1–H3; formed O2–H3
activation energy 85.7 ± 0.9 kcal/mol

C(=C(\C1CN1)[OH:1])/[CH2:2][F:3]>>C(C(C1CN1)=[O:1])=[CH2:2].[FH:3]
broken O1–H4, C2–F3; formed F3–H4
activation energy 28.2 ± 0.6 kcal/mol

O/C(=C\CF)[CH:1]1N[CH2:2]1>>O/C(=C\CF)[CH-:1][NH+]=[CH2:2]
broken C1–C2
activation energy 53.1 ± 0.6 kcal/mol

FC/[CH:2]=C(/C1CN1)[OH:1]>>FC[CH2:2]C(C1CN1)=[O:1]
broken O1–H3; formed C2–H3
activation energy 64.8 ± 0.6 kcal/mol

O/C(C1CN1)=[CH:1]\[CH2:2][F:3]>>OC(C1CN1)=[C:1]=[CH2:2].[FH:3]
broken C1–H4, C2–F3; formed F3–H4
activation energy 76.1 ± 0.6 kcal/mol